C[Si](C)(C)CN with 9 partners: lowest calculated barriers found (electronic energies, gas phase; reactants and products apart; closed-shell steps only)

hydroxyborane: CBO.C[SiH](C)CN, barrier 36.6 ± 0.6 kcal/mol, ΔE -1.9 ± 0.6 kcal/mol
formic acid: C[Si](C)(C)CNC(O)O, barrier 32.2 ± 0.6 kcal/mol, ΔE -3.3 ± 0.6 kcal/mol
hydroxylamine: C.C[Si](C)(CN)ON, barrier 50.1 ± 0.6 kcal/mol, ΔE -25.4 ± 0.6 kcal/mol
silane: C[Si](C)(C)CN[SiH3].[H][H], barrier 39.5 ± 0.5 kcal/mol, ΔE -6.7 ± 0.5 kcal/mol
isoprene: C=C(C)CCNC[Si](C)(C)C, barrier 49.3 ± 0.8 kcal/mol, ΔE -14.3 ± 0.8 kcal/mol
nitrone: CCN(C)O[Si](C)(C)CN, barrier 46.3 ± 0.7 kcal/mol, ΔE -44.0 ± 0.7 kcal/mol
hydrogen sulfide: C.C[Si](C)(S)CN, barrier 56.4 ± 0.5 kcal/mol, ΔE -18.9 ± 0.5 kcal/mol
ammonia: C.C[Si](C)(N)CN, barrier 60.8 ± 0.5 kcal/mol, ΔE -14.6 ± 0.5 kcal/mol
hydrazine: C[Si](C)(C)CNN.N, barrier 83.3 ± 2.1 kcal/mol, ΔE -6.7 ± 0.6 kcal/mol